Calculated relative energies of isomers, kcal/mol (electronic energies, gas phase; best shapes found)

isomer,energy
C=CC(C)=C=CO,0.0
C#C/C(C)=C/CO,4.3 ± 0.3
C=C=C(C)C1CO1,14.0 ± 0.3

isomer,energy
O=C1C[C@@H](C2CC2)[C@@H](O)N1,0.0
NC(=O)CC(C=O)C1CC1,5.7 ± 0.7
NC1(O)CC(C2CC2)=CO1,22.3 ± 0.7
NC1=C[C@@H](C2CC2)[C@@H](O)O1,25.3 ± 0.7

isomer,energy
CCC/C=C(/C=O)CCC#N,0.0
N#CCCC(C=O)C1CCC1,10.7 ± 0.8
N#CCC/C(=C\O)C1CCC1,17.7 ± 0.8

isomer,energy
N#CC/N=N/[SiH3],0.0
[SiH3]/N=C1/CN=N1,10.7 ± 0.4
[SiH2]=N[C-]1CN=[NH+]1,41.6 ± 2.1